Computed reactant, transition state and product (gas phase, electronic energies; ±0.7 kcal/mol)

CCP1[C@@H](Br)[C@@H](C)[C@]1(C)Br → CCP(Br)[C@@]1(C)[C@H](C)[C@@H]1Br

23
reactant, positions in Å
C -2.5 -1.3 -1.7
C -1.2 -1.5 -1.0
P -0.1 -0.0 -1.4
C -0.5 1.3 -0.2
Br -1.7 0.9 1.3
C 1.0 1.4 0.2
C 1.4 1.9 1.6
C 1.3 -0.1 -0.2
C 1.3 -1.1 0.9
Br 3.1 -0.2 -1.1
H -2.4 -1.2 -2.7
H -3.1 -2.2 -1.5
H -3.1 -0.5 -1.3
H -0.6 -2.3 -1.4
H -1.3 -1.6 0.1
H -0.9 2.3 -0.6
H 1.5 2.0 -0.5
H 1.1 2.9 1.7
H 1.0 1.2 2.4
H 2.5 1.8 1.7
H 1.4 -2.1 0.5
H 2.1 -0.9 1.6
H 0.4 -1.0 1.5

23
transition state, 45.5 kcal/mol above the reactant
C -2.3 -1.4 -1.8
C -0.9 -1.6 -1.1
P 0.1 -0.1 -1.4
C -0.6 1.3 -0.1
Br -1.8 0.8 1.3
C 0.9 1.5 0.3
C 1.2 2.1 1.7
C 1.1 0.1 0.1
C 1.4 -0.9 1.1
Br 2.4 -1.4 -2.0
H -2.1 -1.2 -2.9
H -2.9 -2.3 -1.7
H -2.8 -0.6 -1.4
H -0.3 -2.4 -1.6
H -1.0 -1.8 -0.1
H -1.0 2.1 -0.7
H 1.4 2.1 -0.4
H 0.9 3.1 1.8
H 0.7 1.5 2.5
H 2.3 2.1 1.9
H 1.4 -1.9 0.8
H 2.3 -0.6 1.7
H 0.5 -0.8 1.9

23
product, -8.2 kcal/mol relative to the reactant
C -1.7 -1.7 -1.5
C -0.2 -1.9 -1.6
P 0.6 -0.3 -1.6
C -0.7 1.3 0.1
Br -2.0 1.4 1.5
C 0.7 1.8 0.3
C 1.2 2.3 1.6
C 0.3 0.3 0.1
C 0.5 -0.7 1.2
Br 2.8 -1.0 -1.5
H -2.1 -1.0 -2.2
H -2.2 -2.7 -1.6
H -2.0 -1.3 -0.5
H 0.0 -2.4 -2.6
H 0.2 -2.5 -0.9
H -1.2 1.6 -0.8
H 1.1 2.3 -0.6
H 1.1 3.3 1.7
H 0.7 1.8 2.5
H 2.3 2.1 1.7
H -0.2 -1.5 1.1
H 1.5 -1.1 1.2
H 0.3 -0.2 2.2

Changing bonds at start, saddle and product (Å; atoms numbered as listed): P3–C4 1.88, 2.02, 2.74; C8–Br10 1.96, 2.84, 3.13; P3–Br10 3.21, 2.73, 2.24; C4–C8 2.31, 2.08, 1.52